Addition, calculated barrier and reaction energy (gas phase, no zero-point energy; relative to separate molecules; closed-shell steps only; machine-learned potential)

(barrier, reaction energy; kcal/mol)
Cn1cnnc1.O=NC1=CCS1 | CN1C=[N+]=N[C@H]1[C@H]1CS/C1=N/[O-] | 20 ± 1 | 20 ± 2
C=C(P)CO.COc1nccnn1 | C=C(P)COC1CN=NC(OC)=N1 | 60 ± 1 | 9 ± 1
C/C=C(/Cl)NN.S=C/C=C\Cl | CC(SC/C=C\Cl)/C(Cl)=N/N | 14 ± 1 | -33 ± 1
O=C=C1NC1Br.S=C(Br)C1=CC1 | O=C(S[C@H](Br)C1=CC1)C1=N[C@@H]1Br | 9 ± 1 | -33 ± 1
C=C1CC(S)C1.S=C=NCCCl | C[C@@]1([C@H](Cl)CN=C=S)C[C@@H](S)C1 | 84 ± 1 | -29 ± 1
CSC(=S)S.Cn1[nH]n(F)n(N)o1 | CSC(S)(S)Nn1on(C)[nH]n1F | 37 ± 1 | 2 ± 1
C#CC1C=C1.CNC(C)O | CNC(C)O/C=C/C1C=C1 | 49 ± 1 | -29 ± 1
BC1=C(C)CO1.CC=C=C=CS | BC1(C(=C=CC)CS)OC=C1C | 35 ± 1 | -27 ± 1
CC#CN1CO1.O=CCC(O)O | C/C=C(/OC(O)CC=O)N1CO1 | 55 ± 1 | -37 ± 1
N#CC(O)ON.O=C(Br)NP | NOC(O)=C=NC(O)(Br)NP | 59 ± 1 | 40 ± 1